CC(Cl)Cl with 8 partners: lowest computed barriers found (gas phase, electronic energies; reactants and products apart; closed-shell steps only; machine-learned potential)

barrier and reaction energy in kcal/mol
formaldehyde oxide → C=O.CC(Cl)[Cl+][O-]   17.1 ± 0.5   -9.1 ± 0.5
methylenetrimethylphosphorane → CC(Cl)(Cl)P(C)(C)(C)C   17.9 ± 0.6   -3.2 ± 0.7
dimethylborane → CB(C)CC(Cl)Cl.[H][H]   32.9 ± 0.5   2.5 ± 0.5
hydroxyborane → OBCC(Cl)Cl.[H][H]   43.2 ± 0.4   2.8 ± 0.4
boron trifluoride → CC(F)Cl.FB(F)Cl   46.3 ± 0.7   16.8 ± 0.6
2-methoxybutadiene → C=CC(C)(OC)C(C)(Cl)Cl   49.6 ± 2.1   -15.9 ± 0.7
formonitrile oxide → CC(Cl)O/N=C\Cl   52.6 ± 0.5   -29.0 ± 0.5
methanethiol → CSC(C)Cl.Cl   58.5 ± 0.5   -7.4 ± 0.4